Loss of acetylene, calculated reaction energy and barrier (gas phase, electronic energies; products apart; closed-shell steps only; machine-learned potential, ±3 kJ/mol)

(reaction energy, barrier; kJ/mol)
- C#CC(O)(ON)C(=C)ON → C#C.C=C(ON)C(=O)ON: -3, 264
- C#CC(N)(C=C)CC → C#C.C=CC(=N)CC: 71, 281
- C#C[C@@]1(C)N[C@](C)(CC)[C@H]1C → C#C.CC[C@@]1(C)N=C(C)[C@@H]1C: 83, 284
- C=CCC1=C(CO)C(C)PO1 → C#C.C=C1OP[C@@H](C)[C@H]1CO: 171, 303
- C#C[C@@](C)(O)[C@H](C)S → C#C.CC(=O)C(C)S: 58, 329